Lowest calculated barriers found (electronic energies, gas phase; reactants and products apart)

Reactions of C/C=C(/N)SC(N)Cl
* CCC(N)=S.N=CCl, barrier 31.6 ± 0.6 kcal/mol; ΔE = 1.4 ± 0.6 kcal/mol
* C/C=C(/N)S.N=CCl, barrier 52.6 ± 0.6 kcal/mol; ΔE = 17.4 ± 0.6 kcal/mol
* CC=C=N.NC(S)Cl, barrier 72.4 ± 0.6 kcal/mol; ΔE = 29.2 ± 0.6 kcal/mol

---

Reactions of C=C(C)OF.CC1=CC(Br)O1
* CC(=O)C[C@H]1[C@H](Br)O[C@@]1(C)F, barrier 6.6 ± 0.8 kcal/mol; ΔE = -129.7 ± 0.8 kcal/mol

---

Reactions of C=C/C=C/S(C)(=O)=O.[CH2-][S+](C)C
* C=CC(C=S(C)(=O)[O-])C[S+](C)C, barrier 6.6 ± 0.9 kcal/mol; ΔE = -16.4 ± 0.8 kcal/mol  (addition)

---

Reactions of OC1(F)C=CCC1
* F.O=C1C=CCC1, barrier 35.7 ± 0.5 kcal/mol; ΔE = 3.1 ± 0.5 kcal/mol  (loss of hydrogen fluoride)
* F.OC1=CCC=C1, barrier 50.6 ± 0.5 kcal/mol; ΔE = 15.8 ± 0.5 kcal/mol  (loss of hydrogen fluoride)
* F.OC1=CC=CC1, barrier 51.0 ± 0.5 kcal/mol; ΔE = 16.4 ± 0.5 kcal/mol  (loss of hydrogen fluoride)
* O[C@]12CC[C@H]1[C@H]2F, barrier 55.7 ± 0.6 kcal/mol; ΔE = 39.7 ± 0.5 kcal/mol
* FC1=CC=CC1.O, barrier 70.7 ± 0.5 kcal/mol; ΔE = 20.5 ± 0.5 kcal/mol  (loss of water)
* OC1C=C(F)CC1, barrier 77.9 ± 0.5 kcal/mol; ΔE = 9.4 ± 0.5 kcal/mol  ([1,3] shift of a group)
* C=CCCC(=O)F, barrier 81.0 ± 0.5 kcal/mol; ΔE = -1.3 ± 0.5 kcal/mol
* CC/C=C\C(=O)F, barrier 87.5 ± 2.1 kcal/mol; ΔE = -2.6 ± 0.5 kcal/mol

---

Reactions of C[SiH2]N(N)C(C)(C)C(=O)Br
* Br.C[SiH2]N1NC(=O)C1(C)C, barrier 23.7 ± 0.7 kcal/mol; ΔE = 16.6 ± 0.7 kcal/mol  (loss of hydrogen bromide)
* C[SiH2]N=C(C)C.NC(=O)Br, barrier 60.1 ± 0.7 kcal/mol; ΔE = -18.0 ± 0.7 kcal/mol

---

Reactions of C=C(Cl)C#N.NC/C(O)=C\S
* NC[C@]1(O)N=C=C(Cl)C[C@@H]1S, barrier 27.8 ± 0.8 kcal/mol; ΔE = 12.3 ± 0.8 kcal/mol  ([4+2] cycloaddition)

---

Reactions of C#CC#CC(O)(F)P(S)SC
* C#CC#CC(O)(F)P([S-])[SH+]C, barrier 32.2 ± 0.8 kcal/mol; ΔE = 17.0 ± 0.8 kcal/mol  ([1,3] hydrogen shift)
* C#CC=C=C(O)F.CSP=S, barrier 35.6 ± 0.8 kcal/mol; ΔE = 15.9 ± 0.8 kcal/mol
* C#CC#CC(=O)P(S)SC.F, barrier 42.9 ± 0.8 kcal/mol; ΔE = 5.0 ± 0.8 kcal/mol  (loss of hydrogen fluoride)

---

Reactions of CC1(CCC=C(O)O)CO1
* CC1(CCC=C=O)CO1.O, barrier 44.6 ± 0.4 kcal/mol; ΔE = 14.9 ± 0.4 kcal/mol  (loss of water)
* CC1(CCCC(=O)O)CO1, barrier 55.7 ± 0.4 kcal/mol; ΔE = -22.6 ± 0.4 kcal/mol  ([1,3] hydrogen shift)
* CC(C=O)CCC=C(O)O, barrier 60.4 ± 2.0 kcal/mol; ΔE = -15.4 ± 0.4 kcal/mol
* C=C(CO)CCC=C(O)O, barrier 63.1 ± 0.4 kcal/mol; ΔE = -3.1 ± 0.4 kcal/mol